Computed barriers and reaction energies (gas phase, electronic energies; products apart; from a machine-learned potential, ±0.6 kcal/mol)

C=C[CH:1](C(C)=[CH2:4])[S:2]C=[CH2:3] → C=C/[CH:1]=C(\C)[CH2:4][CH2:3]C=[S:2] ([3,3] sigmatropic shift): broken C1–S2; formed C3–C4; Ea = 24.2 kcal/mol   energy change -6.7 kcal/mol

C=C(C)[CH:2](C=[CH2:1])[S:3]C=[CH2:4] → C=C(C)/[CH:2]=C\[CH2:1][CH2:4]C=[S:3] ([3,3] sigmatropic shift): broken C2–S3; formed C1–C4; Ea = 29.0 kcal/mol   energy change -4.1 kcal/mol

C=C(C)[CH:2](C=[CH2:1])[S:3][CH:4]=C → C=C(C)/[CH:2]=C/[CH3:1].C=[C:4]=[S:3] (fragmentation): broken C2–S3, C4–H5; formed C1–H5; Ea = 40.0 kcal/mol   energy change 15.2 kcal/mol

C=C(C)[CH:2]([CH:1]=C)[S:3]C=[CH2:4] → C(=[S:3])[CH3:4].C=C(C)[CH:2]=[C:1]=C (fragmentation): broken C1–H5, C2–S3; formed C4–H5; Ea = 53.8 kcal/mol   energy change 26.5 kcal/mol

C=C(C)[CH:2](C=[CH2:1])S[CH:3]=[CH2:4] → C=C(C)[C:2]1=C[CH2:1][CH2:4][CH2:3]S1 (rearrangement): broken C2–H5; formed C1–C4, C3–H5; Ea = 57.7 kcal/mol   energy change -26.5 kcal/mol